Computed reactions, easiest found (gas phase, electronic energies; relative to separate molecules; products apart, ions in contact; closed-shell steps only)

From NC1=C2OC[C@H]2[C@@]1(N)F
* C=CC(N)(F)C(N)=C=O, ΔE -50 ± 1 kcal/mol, Ea = 18 ± 1 kcal/mol
* N/C(F)=C(\N)C1=CCO1, ΔE -35 ± 1 kcal/mol, Ea = 22 ± 1 kcal/mol
* N[C][C@]12OC[C@H]1[C@@]2(N)F, ΔE 4 ± 1 kcal/mol, Ea = 24 ± 1 kcal/mol
* N[C@]12N[C@@]1(F)[C@@H]1CO[C@@H]12, ΔE -16 ± 1 kcal/mol, Ea = 62 ± 1 kcal/mol


From C=C[C@]1(C)CC[C@H]1C
* C=CCC/C(C)=C/C, ΔE -3 ± 1 kcal/mol, Ea = 56 ± 1 kcal/mol
* C[C@@H]1CC[C@H]2C[C@]21C, ΔE -15 ± 1 kcal/mol, Ea = 75 ± 2 kcal/mol
* C=CCC/C(C)=C\C, ΔE -3 ± 1 kcal/mol, Ea = 78 ± 2 kcal/mol


From NN1CC(F)=C1OBr
* C=C(F)/C(=N/N)OBr, ΔE -30 ± 1 kcal/mol, Ea = 19 ± 1 kcal/mol
* C=C(F)C(=O)N=[NH2+].[Br-], ΔE -31 ± 2 kcal/mol, Ea = 20 ± 1 kcal/mol


From CSC#CN1CCNC1
* C=NCCN=C=CSC, ΔE -3 ± 1 kcal/mol, Ea = 50 ± 1 kcal/mol
* C=NCCNC#CSC, ΔE 7 ± 1 kcal/mol, Ea = 61 ± 2 kcal/mol


From CC(F)/C=C\C[SiH3]
* C=C/C=C\C.F[SiH3], ΔE -20 ± 1 kcal/mol, Ea = 42 ± 1 kcal/mol
* C/C=C/C=C/[SiH3].F, ΔE 9 ± 1 kcal/mol, Ea = 57 ± 1 kcal/mol
* C.F/C=C/C=C\[SiH3], ΔE 21 ± 1 kcal/mol, Ea = 82 ± 1 kcal/mol


From C=C=C(C)[C@](C)(Br)[C@@H](C)F
* Br.C#C/C(C)=C(/C)C(C)F, ΔE 20 ± 1 kcal/mol, Ea = 42 ± 1 kcal/mol
* Br.C=C=C(C)C(=C)C(C)F, ΔE 19 ± 1 kcal/mol, Ea = 44 ± 1 kcal/mol
* Br.C=C=C(C)/C(C)=C(/C)F, ΔE 19 ± 1 kcal/mol, Ea = 47 ± 1 kcal/mol
* C=C=C(C)C(C)(Br)C=C.F, ΔE 17 ± 1 kcal/mol, Ea = 60 ± 1 kcal/mol
* C=C(Br)C(C)F.CC#CC, ΔE 25 ± 1 kcal/mol, Ea = 62 ± 1 kcal/mol
* C=C=C(C)[C@H](C)[C@](C)(F)Br, ΔE 1 ± 1 kcal/mol, Ea = 65 ± 1 kcal/mol
* C/C(F)=C(/C)Br.CC#CC, ΔE 23 ± 1 kcal/mol, Ea = 66 ± 1 kcal/mol


From C=CCON(C)C(=O)OC=C
* C#C.C=CCON(C)C(=O)O, ΔE 28 ± 1 kcal/mol, Ea = 58 ± 1 kcal/mol
* C=CCO.C=COC(=O)N=C, ΔE -12 ± 1 kcal/mol, Ea = 69 ± 1 kcal/mol


From CCN(C)/C(C)=N/CN
* C=NC(=C)N(C)CC.N, ΔE 23 ± 1 kcal/mol, Ea = 44 ± 1 kcal/mol
* C=N.CCN(C)C(C)=N, ΔE 16 ± 1 kcal/mol, Ea = 56 ± 1 kcal/mol


From CC(O)C(C)(C)CCl
* C=CC(C)(C)CCl.O, ΔE 16 ± 1 kcal/mol, Ea = 69 ± 1 kcal/mol
* C.CC(C)(C=O)CCl, ΔE 12 ± 1 kcal/mol, Ea = 90 ± 1 kcal/mol
* CC(C)CCl.CC=O, ΔE 15 ± 1 kcal/mol, Ea = 91 ± 1 kcal/mol
* C=CO.CC(C)CCl, ΔE 24 ± 1 kcal/mol, Ea = 110 ± 1 kcal/mol


From CCc1nsoso1.O=C=C1NC1=O
* CCC1(C(=O)C2=C([O-])N2)N=[S+]OSO1, ΔE 13 ± 2 kcal/mol, Ea = 26 ± 2 kcal/mol
* O=C(CCc1nsoso1)C1=C(O)N1, ΔE -3 ± 1 kcal/mol, Ea = 73 ± 1 kcal/mol


From C=C(NF)OC.N#CCSC=O
* CO/C(CC(O)SCC#N)=N\F, ΔE -24 ± 1 kcal/mol, Ea = 17 ± 1 kcal/mol
* CO/C(CC(=N)CSC=O)=N/F, ΔE -28 ± 1 kcal/mol, Ea = 25 ± 1 kcal/mol
* C=C([NH-])OC.F.N#C/C=[S+]/C=O, ΔE -13 ± 2 kcal/mol, Ea = 47 ± 2 kcal/mol


From CC[C@H]1C=C=CO[C@H]1C
* C#C/C=C/CC.CC=O, ΔE -2 ± 1 kcal/mol, Ea = 35 ± 1 kcal/mol
* C#CC=O.C/C=C\CC, ΔE 7 ± 1 kcal/mol, Ea = 39 ± 1 kcal/mol
* C#C/C=C\CC.CC=O, ΔE -2 ± 1 kcal/mol, Ea = 42 ± 1 kcal/mol
* C#CC(CCC)C(C)=O, ΔE -28 ± 1 kcal/mol, Ea = 70 ± 1 kcal/mol